Calculated reactions, lowest barriers found (electronic energies, gas phase; reactants and products apart; closed-shell steps only)

C=CC1SC(C)=NC1(C)C
- C=C(C)/N=C(/C)S/C=C/C: activation energy 2.77 ± 0.03 eV; ΔE +1.02 ± 0.03 eV
- C=CC(SC(C)=N)C(=C)C: activation energy 3.06 ± 0.03 eV; ΔE +1.00 ± 0.03 eV
- C=CC1SC(=C)NC1(C)C: activation energy 3.10 ± 0.03 eV; ΔE +0.53 ± 0.03 eV
- C=CC(C)/C(C)=N\C(C)=S: activation energy 3.10 ± 0.03 eV; ΔE +0.80 ± 0.03 eV
- CC(=S)N1CC=CC1(C)C: activation energy 3.25 ± 0.03 eV; ΔE +0.09 ± 0.03 eV
- C=CC(=S)C(C)(C)/N=C/C: activation energy 3.60 ± 0.09 eV; ΔE +1.15 ± 0.03 eV
- CC1=N[C@]2(C)CCC[C@@H]2S1: activation energy 4.45 ± 0.03 eV; ΔE -0.80 ± 0.03 eV
- [C-]#[N+]C(C)(C)C(C=C)SC: activation energy 4.79 ± 0.03 eV; ΔE +1.34 ± 0.03 eV


FB(F)F.O=C(Cl)Cc1cccs1
- FB(F)OC(F)(Cl)Cc1cccs1: activation energy 1.05 ± 0.04 eV; ΔE +0.19 ± 0.04 eV


CBPC(C)C#CCl
- CB/C(Cl)=C1\PC1C: activation energy 0.32 ± 0.02 eV; ΔE -0.80 ± 0.02 eV
- CBC(C)(P)C#CCl: activation energy 1.25 ± 0.03 eV; ΔE -0.01 ± 0.02 eV
- CB1PC(C)C=C1Cl: activation energy 1.65 ± 0.02 eV; ΔE -2.38 ± 0.02 eV
- CB=P.CC=C=CCl: activation energy 1.91 ± 0.02 eV; ΔE +0.71 ± 0.02 eV


C=CN(C)C.O=CCC(=O)Cl
- CC(O/C=C/C(=O)Cl)N(C)C: activation energy 0.59 ± 0.03 eV; ΔE -0.71 ± 0.03 eV
- CN(C)CCO/C=C/C(=O)Cl: activation energy 1.79 ± 0.03 eV; ΔE -0.42 ± 0.03 eV
- C[NH+](C)[CH-]CC(=O)CC(=O)Cl: activation energy 2.36 ± 0.03 eV; ΔE +0.84 ± 0.03 eV
- C=C(Cl)OCC(C=O)N(C)C: activation energy 2.68 ± 0.04 eV; ΔE +0.39 ± 0.03 eV